Calculated reaction energies (electronic energies, gas phase; from a machine-learned potential, ±0.03 eV)

product, reaction energy (eV)

C[C@H]1[C@@H]2B(O)C(=O)N12
CC1C2N1[B-]2(O)C#[O+]	0.38
C[C@H]1[C@H](B=O)N1C=O	-0.73
C=CC1NC(=O)B1O	-0.69
CC1CN1C(=O)B=O	-0.54


CN1[C@H]2C=C(F)[C@@H]1CC2
CN1[C@H]2C(F)=CCC[C@H]21	0.21
C[NH+]1C2C=C(F)C1C[CH-]2	3.02
C=CC1CC(F)=CN1C	0.27


C/C=C(O)/C(C)=C(\C)N
CC1=C(O)[C@H](C)[C@@]1(C)N	0.37
C[C@H]1C(=O)[C@@]1(C)[C@H](C)N	0.85